Hydrogen shift, calculated reaction energy and barrier (gas phase, electronic energies; closed-shell steps only)

reaction energy, barrier in eV
CC1C(=O)CC2=C1OCO2>>C[C@@H]1C(=O)CC2=[O+][CH-]O[C@H]21  +1.76 ± 0.09  3.06 ± 0.02
CN1OCC(=O)C1O>>CN1[OH+]CC([O-])=C1O  +3.08 ± 0.02  3.10 ± 0.03
CN[C@@]12CO[C@H](C)N1OCO2>>CNC12COC(C)[NH+]1O[CH-]O2  +3.12 ± 0.03  3.59 ± 0.03
S=C1CC=CS[SiH2]N1>>[S-]C1=N[SiH2][S+]=CCC1  +2.20 ± 0.03  2.62 ± 0.02
S=C1CC=CS[SiH2]N1>>[S-]C1CC=CS[SiH]=[NH+]1  +2.58 ± 0.03  2.90 ± 0.02
C=C1NC(=O)[C@@](C)([SiH3])N[C@@H]1C>>C=C1[NH2+]C(=O)C(C)([SiH3])N[C-]1C  +3.27 ± 0.03  4.07 ± 0.03
CC1C(=O)CC2=C1OCO2>>C[C@@H]1C(=O)CC2=[O+][CH-]O[C@@H]21  +1.84 ± 0.09  3.07 ± 0.02
O[SiH]1CCC(=C=S)C1=S>>O[Si]1=C([S-])C(C#[S+])CC1  +2.46 ± 0.09  3.01 ± 0.04
CO/N=C1\CNCN1>>CO/N=C1\C[NH2+]C[N-]1  +1.68 ± 0.03  2.71 ± 0.03
C[C@@H]1S[C@H](C)[C@H]1C(=N)F>>CC1[SH+]C(C)C1=C([NH-])F  +2.89 ± 0.03  2.99 ± 0.03